Computed reactions and their energies (gas phase, no zero-point energy; reactants and products apart; machine-learned potential)

{
 "reactant": "CO[C@](C)(C(C)C)[C@@H](O)F",
 "reactions_kcal_mol": [
  {
   "product": "COC(C)(C=O)C(C)C.F",
   "reaction_energy": 10.2,
   "error": 0.7,
   "type": "loss of hydrogen fluoride"
  },
  {
   "product": "C=O.CC(C)[C@H](C)[C@@H](O)F",
   "reaction_energy": 10.4,
   "error": 0.7,
   "type": "loss of formaldehyde"
  },
  {
   "product": "COC(C)C(C)C.O=CF",
   "reaction_energy": 7.4,
   "error": 0.7
  }
 ]
}

{
 "reactant": "C#CC/C=C/COCC=C",
 "reactions_kcal_mol": [
  {
   "product": "C#CC/C=C/C=O.C=CC",
   "reaction_energy": -1.3,
   "error": 0.4,
   "type": "loss of propene"
  },
  {
   "product": "C#CCC1C=COCCC1",
   "reaction_energy": -23.7,
   "error": 0.4
  },
  {
   "product": "C#C.C=C/C=C/OCC=C",
   "reaction_energy": 19.0,
   "error": 0.4,
   "type": "loss of acetylene"
  },
  {
   "product": "C#CCC1=CCOCCC1",
   "reaction_energy": -20.7,
   "error": 0.4
  }
 ]
}

{
 "reactant": "CCC1(O)CC=C(C)N1C",
 "reactions_kcal_mol": [
  {
   "product": "CCC(=O)CC/C(C)=N/C",
   "reaction_energy": 0.3,
   "error": 0.7
  },
  {
   "product": "CCc1ccc(C)n1C.O",
   "reaction_energy": -4.0,
   "error": 0.7,
   "type": "loss of water"
  },
  {
   "product": "C/C=C(\\O)CC/C(C)=N/C",
   "reaction_energy": 8.5,
   "error": 0.7
  },
  {
   "product": "[CH2-]C1=CCC(O)(CC)[NH+]1C",
   "reaction_energy": 53.0,
   "error": 0.7,
   "type": "[1,3] hydrogen shift"
  },
  {
   "product": "CC#CCC(O)(CC)NC",
   "reaction_energy": 30.4,
   "error": 0.7
  }
 ]
}

{
 "reactant": "CN[C@H]1CCN(Br)[C@@H]1CF",
 "reactions_kcal_mol": [
  {
   "product": "CNC(Br)CC/N=C/CF",
   "reaction_energy": -13.1,
   "error": 0.7
  },
  {
   "product": "Br.CN[C@H]1CC=N[C@@H]1CF",
   "reaction_energy": -8.3,
   "error": 0.8,
   "type": "loss of hydrogen bromide"
  },
  {
   "product": "CN[C@H]1C[C@H](Br)N[C@@H]1CF",
   "reaction_energy": -25.5,
   "error": 0.7
  },
  {
   "product": "CN.FCC1C=CCN1Br",
   "reaction_energy": 21.2,
   "error": 0.7,
   "type": "loss of methylamine"
  },
  {
   "product": "CCN(Br)C(/C=N/C)CF",
   "reaction_energy": 13.4,
   "error": 0.7
  }
 ]
}

{
 "reactant": "C=C[C@H](OC/C=C/[C@H]1CO1)OC(F)(F)F",
 "reactions_kcal_mol": [
  {
   "product": "C=CC(=O)OC(F)(F)F.C=CCC1CO1",
   "reaction_energy": -6.7,
   "error": 1.1
  }
 ]
}

{
 "reactant": "C/C(=C\\N=S)CN",
 "reactions_kcal_mol": [
  {
   "product": "C=C(/C=N\\S)CN",
   "reaction_energy": -7.7,
   "error": 2.1,
   "type": "[1,5] hydrogen shift"
  },
  {
   "product": "CC(=C=NS)CN",
   "reaction_energy": -0.6,
   "error": 2.1,
   "type": "[1,3] hydrogen shift"
  },
  {
   "product": "CC1(/C=N/S)CN1",
   "reaction_energy": -2.0,
   "error": 2.1
  }
 ]
}

{
 "reactant": "CC1=C(C)C1(CO)C(C)(C)C",
 "reactions_kcal_mol": [
  {
   "product": "C=O.CC1=C(C(C)(C)C)C1C",
   "reaction_energy": 19.6,
   "error": 0.4,
   "type": "loss of formaldehyde"
  },
  {
   "product": "C[C@@H]1[C@@]2(C(C)(C)C)CO[C@@]12C",
   "reaction_energy": -5.0,
   "error": 0.4
  },
  {
   "product": "C=C/C(C)=C(/CO)C(C)(C)C",
   "reaction_energy": -16.7,
   "error": 0.5
  }
 ]
}

{
 "reactant": "C=C(C)NC=S",
 "reactions_kcal_mol": [
  {
   "product": "C=C(C)/N=C/S",
   "reaction_energy": 11.1,
   "error": 0.4,
   "type": "[1,3] hydrogen shift"
  },
  {
   "product": "C[C-]1CSC=[NH+]1",
   "reaction_energy": 33.1,
   "error": 0.4,
   "type": "ring closure (ring of 5)"
  },
  {
   "product": "C=C(C)SC=N",
   "reaction_energy": 11.3,
   "error": 0.4,
   "type": "[1,3] shift of a group"
  },
  {
   "product": "CC(C)=NC=S",
   "reaction_energy": 5.1,
   "error": 0.4,
   "type": "[1,3] hydrogen shift"
  },
  {
   "product": "CC1=NCSC1",
   "reaction_energy": -7.6,
   "error": 0.4
  },
  {
   "product": "CC1CSC=N1",
   "reaction_energy": -8.0,
   "error": 0.4
  },
  {
   "product": "C=C1CSCN1",
   "reaction_energy": 4.4,
   "error": 0.4
  }
 ]
}

{
 "reactant": "CC1(F)BO1.S=C1[C@@H]2CC[C@H]12",
 "reactions_kcal_mol": [
  {
   "product": "C[C@]1(F)BO[C@@H]2CCC=C2S1",
   "reaction_energy": -92.1,
   "error": 0.8
  }
 ]
}

{
 "reactant": "C[C@H]1CP(S)CS[C@H]1S",
 "reactions_kcal_mol": [
  {
   "product": "CC(C=S)CP(S)CS",
   "reaction_energy": 20.3,
   "error": 0.6
  },
  {
   "product": "CS[C@@H](S)[C@@H](C)CP=S",
   "reaction_energy": 16.3,
   "error": 0.6
  },
  {
   "product": "CC1[CH-][SH+]SCP(S)C1",
   "reaction_energy": 44.9,
   "error": 0.6,
   "type": "[1,2] shift of a group"
  },
  {
   "product": "CC(C)C(S)SCP=S",
   "reaction_energy": 16.0,
   "error": 0.6
  },
  {
   "product": "C[C@H]1C=PCS[C@H]1S.S",
   "reaction_energy": 38.1,
   "error": 0.6,
   "type": "loss of hydrogen sulfide"
  },
  {
   "product": "CCCP(S)CSC=S",
   "reaction_energy": 13.7,
   "error": 0.7
  }
 ]
}

{
 "reactant": "C=CC(Cc1ccccc1)OC/C=C/Cl",
 "reactions_kcal_mol": [
  {
   "product": "ClC1CC=C(Cc2ccccc2)OCC1",
   "reaction_energy": -25.8,
   "error": 1.1
  }
 ]
}

{
 "reactant": "BC(=C)C(=O)PC",
 "reactions_kcal_mol": [
  {
   "product": "BC1=C(PC)OC1",
   "reaction_energy": 16.4,
   "error": 0.5,
   "type": "ring closure (ring of 4)"
  },
  {
   "product": "BC(C)=C=O.C=P",
   "reaction_energy": 16.6,
   "error": 0.5
  },
  {
   "product": "B/C(C)=C1\\OP1C",
   "reaction_energy": 4.6,
   "error": 0.5
  },
  {
   "product": "BC(=C)/C(O)=P\\C",
   "reaction_energy": 9.3,
   "error": 0.5,
   "type": "[1,3] hydrogen shift"
  },
  {
   "product": "BC1CP(C)C1=O",
   "reaction_energy": -4.2,
   "error": 0.5
  }
 ]
}